Calculated reactions (gas phase, no zero-point energy; relative to separate molecules; closed-shell steps only; machine-learned potential)

{
 "reactant": "CC=O.CN=[N+]=[N-]",
 "reactions_kcal_mol": [
  {
   "product": "CC1ON=NN1C",
   "barrier": 22.4,
   "error": 0.5,
   "type": "[3+2] cycloaddition"
  },
  {
   "product": "CC1N=NN(C)O1",
   "barrier": 31.5,
   "error": 0.5,
   "type": "[3+2] cycloaddition"
  },
  {
   "product": "C/N=C(\\C)O.N#N",
   "barrier": 56.0,
   "error": 0.5
  },
  {
   "product": "C=N[N+](=[N-])OCC",
   "barrier": 59.2,
   "error": 0.5,
   "type": "addition"
  }
 ]
}


{
 "reactant": "NC1OC=C1Cl",
 "reactions_kcal_mol": [
  {
   "product": "N/C=C(\\Cl)C=O",
   "barrier": 8.0,
   "error": 0.4,
   "type": "ring opening"
  },
  {
   "product": "N/C=C(/Cl)C=O",
   "barrier": 15.0,
   "error": 0.4,
   "type": "ring opening"
  },
  {
   "product": "C#CCl.NC=O",
   "barrier": 45.4,
   "error": 0.4,
   "type": "retro-[2+2] cycloaddition"
  },
  {
   "product": "NC1O/C1=C/Cl",
   "barrier": 89.0,
   "error": 0.5
  }
 ]
}


{
 "reactant": "C=C(N)[SiH3].CP1CSC1Cl",
 "reactions_kcal_mol": [
  {
   "product": "CP1CS[C@]1(Cl)C[C@@H](N)[SiH3]",
   "barrier": 77.2,
   "error": 0.7,
   "type": "addition"
  }
 ]
}


{
 "reactant": "COCCC(=O)c1ccc(F)cc1",
 "reactions_kcal_mol": [
  {
   "product": "C=CC(=O)c1ccc(F)cc1.CO",
   "barrier": 59.2,
   "error": 0.9,
   "type": "loss of methanol"
  }
 ]
}


{
 "reactant": "CC(=O)/C=C\\CC1CC1",
 "reactions_kcal_mol": [
  {
   "product": "C/C(O)=C/C1CC12CC2",
   "barrier": 63.8,
   "error": 0.4
  },
  {
   "product": "CC(O)=C=CCC1CC1",
   "barrier": 70.9,
   "error": 0.4,
   "type": "[1,3] hydrogen shift"
  },
  {
   "product": "CC1=CCC[C@H]2C[C@H]2O1",
   "barrier": 76.7,
   "error": 2.0
  },
  {
   "product": "C[C@H]1O[C@@H]1/C=C\\C1CC1",
   "barrier": 79.3,
   "error": 2.0
  },
  {
   "product": "C.O=C=C/C=C\\C1CC1",
   "barrier": 82.5,
   "error": 0.4,
   "type": "loss of methane"
  }
 ]
}


{
 "reactant": "C/C=C(\\CNN)CC(C)[SiH2]C",
 "reactions_kcal_mol": [
  {
   "product": "C/C=C(\\C)CC(C)[SiH2]C.N=N",
   "barrier": 60.0,
   "error": 2.1
  },
  {
   "product": "C/C=C(\\C=N)CC(C)[SiH2]C.N",
   "barrier": 68.5,
   "error": 0.8,
   "type": "loss of ammonia"
  },
  {
   "product": "C.C/C=C(/C=C/[SiH2]C)CNN",
   "barrier": 94.5,
   "error": 2.2,
   "type": "loss of methane"
  }
 ]
}


{
 "reactant": "CC(=O)C#N",
 "reactions_kcal_mol": [
  {
   "product": "C=C(O)C#N",
   "barrier": 71.3,
   "error": 0.3,
   "type": "[1,3] hydrogen shift"
  },
  {
   "product": "CC#N.[C-]#[O+]",
   "barrier": 87.5,
   "error": 2.0,
   "type": "loss of carbon monoxide"
  },
  {
   "product": "N#CC1CO1",
   "barrier": 89.9,
   "error": 2.1
  }
 ]
}


{
 "reactant": "CC(=O)NC(C)=O.CCO",
 "reactions_kcal_mol": [
  {
   "product": "CCOC(C)(O)NC(C)=O",
   "barrier": 44.1,
   "error": 0.7,
   "type": "addition"
  },
  {
   "product": "CC(=O)N[C]O.CCOC",
   "barrier": 112.9,
   "error": 0.8
  }
 ]
}